Calculated reactions (electronic energies, gas phase; relative to separate molecules; products apart, ions in contact; closed-shell steps only)

reactant: O=C(CO[c:3]1cccc[cH:4]1)[O:1][O-:2]
product: O=C(CO[C@@:3]12C=CC=C[C@@H:4]1[O:2]2)[O-:1]
bonds: broken O1–O2; formed O2–C3, O2–C4
barrier: 17 ± 1 kcal/mol
reaction energy: -32 ± 1 kcal/mol

reactant: O=[C:1](COc1ccccc1)O[O-:2]
product: [O-][C:1]1(COc2ccccc2)O[O:2]1
bonds: formed C1–O2
barrier: 21 ± 1 kcal/mol
reaction energy: +8 ± 1 kcal/mol

reactant: O=C(O[O-:2])[CH2:1]Oc1ccccc1
product: [O-]/C(O[OH:2])=[CH:1]/Oc1ccccc1
bonds: broken C1–H3; formed O2–H3
barrier: 24 ± 1 kcal/mol
reaction energy: +8 ± 1 kcal/mol

reactant: N#CC[c:1]1ccc(N)c[cH:2]1.[O+](=[O:3])[O-:4]
product: N#CC[C@@:1]12C=CC(N)=C[C@@H:2]1[O:4]O[O:3]2
bonds: formed C1–O3, C2–O4
barrier: 9 ± 1 kcal/mol
reaction energy: -26 ± 1 kcal/mol

reactant: Nc1ccc(C[C:1]#[N:2])cc1.[O+](=[O:3])[O-:4]
product: Nc1ccc(C[C:1]2=[N:2][O:3]O[O:4]2)cc1
bonds: formed C1–O4, N2–O3
barrier: 18 ± 1 kcal/mol
reaction energy: -20 ± 1 kcal/mol

reactant: N#C[CH2:1]c1ccc(N)cc1.[O+](=[O:2])[O-:3]
product: N#C[CH:1](c1ccc(N)cc1)[O:2]O[OH:3]
bonds: broken C1–H4; formed C1–O2, H4–O3
barrier: 19 ± 2 kcal/mol
reaction energy: -41 ± 1 kcal/mol

reactant: N#C[CH2:1]c1ccc(N)cc1.O=[O+][O-:2]
product: N#C[CH:1]=C1C=CC(=[NH2+])C=C1.[O-]O[OH:2]
bonds: broken C1–H3; formed H3–O2
barrier: 19 ± 2 kcal/mol
reaction energy: -2 ± 2 kcal/mol

reactant: OB(O)C([CH:3]1[CH2:1][O:2]1)=[CH2:4]
product: OB(O)/C(=[CH:3]/[CH:1]=[O:2])[CH3:4]
bonds: broken C1–H5, O2–C3; formed C4–H5
barrier: 61 ± 2 kcal/mol
reaction energy: -18 ± 1 kcal/mol

reactant: C=C(B(O)O)[CH:3]1[CH2:1][O:2]1
product: C=C(B(O)O)[C:3]([CH3:1])=[O:2]
bonds: broken C1–O2, C3–H4; formed C1–H4
barrier: 69 ± 2 kcal/mol
reaction energy: -31 ± 1 kcal/mol

reactant: CC#CC[C:1]#[N:2].C[NH:3]C
product: CC#CC[C:1](=[NH:2])[N:3](C)C
bonds: broken N3–H4; formed C1–N3, N2–H4
barrier: 44 ± 1 kcal/mol
reaction energy: -17 ± 1 kcal/mol

reactant: C#C[C@@H]1C[O:1][C@@H:2]([CH3:3])C1
product: C#CC(C[OH:1])C[CH:2]=[CH2:3]
bonds: broken O1–C2, C3–H4; formed O1–H4
barrier: 67 ± 1 kcal/mol
reaction energy: +12 ± 1 kcal/mol

reactant: C#C[C@H:1]1C[C@H](C)[O:3][CH2:2]1
product: C#C[C:1](CC(C)[OH:3])=[CH2:2]
bonds: broken C1–H4, C2–O3; formed O3–H4
barrier: 79 ± 1 kcal/mol
reaction energy: +8 ± 1 kcal/mol

reactant: C#C[C@@H]1C[O:1][C@@H:2](C)[CH2:3]1
product: C#CC(C[OH:1])/[CH:3]=[CH:2]/C
bonds: broken O1–C2, C3–H4; formed O1–H4
barrier: 82 ± 1 kcal/mol
reaction energy: +10 ± 1 kcal/mol

reactant: CC([N:3](S)[CH:2](F)C#[CH:1])=[O:4]
product: C/C(=[N:3]\S)[O:4][CH:1]=C=[CH:2]F
bonds: broken C2–N3; formed C1–O4
barrier: 45 ± 1 kcal/mol
reaction energy: +19 ± 1 kcal/mol

reactant: CC(=O)N(C(F)[C:2]#[CH:1])[SH:3]
product: CC(=O)N1C(F)[CH:2]=[CH:1][S:3]1
bonds: broken S3–H4; formed C1–S3, C2–H4
barrier: 52 ± 1 kcal/mol
reaction energy: -38 ± 1 kcal/mol

reactant: CC([N:3](S)[CH:2](F)C#[CH:1])=[O:4]
product: C/C(=[N:3]/S)[O:4][CH:1]=C=[CH:2]F
bonds: broken C2–N3; formed C1–O4
barrier: 56 ± 1 kcal/mol
reaction energy: +20 ± 1 kcal/mol

reactant: C[C:3](N(S)[CH:2](F)C#[CH:1])=[O:4]
product: C[CH:3]1N(S)[C:2](F)=C=[CH:1][O:4]1
bonds: broken C2–H5; formed C1–O4, C3–H5
barrier: 85 ± 1 kcal/mol
reaction energy: +33 ± 1 kcal/mol

reactant: CC(C=[CH2:3])=[CH2:2].N#C[CH2:1]c1ccncc1
product: C/C(=C/[CH3:3])[CH2:2][CH:1](C#N)c1ccncc1
bonds: broken C1–H4; formed C1–C2, H4–C3
barrier: 43 ± 2 kcal/mol
reaction energy: -22 ± 1 kcal/mol

reactant: CC(C)(C)[CH2:1]C#[N:2].CN(C)C
product: CC(C)(C)[CH:1]=C=[NH:2].CN(C)C
bonds: broken C1–H3; formed N2–H3
barrier: 40 ± 1 kcal/mol
reaction energy: +28 ± 1 kcal/mol